Calculated reaction path (gas phase, no zero-point energy; ±0.7 kcal/mol)

CC1(C)C(=O)SC/C1=C\N → C=C(C=N)C(C)(C)C(=O)S

Start (Å)
C 1.51 1.15 0.70
C 0.57 -0.04 0.70
C -0.29 -0.04 1.98
C 1.39 -1.34 0.74
O 2.40 -1.50 1.36
S 0.61 -2.63 -0.20
C -0.74 -1.57 -0.79
C -0.30 -0.16 -0.52
C -0.61 0.86 -1.34
N -1.37 0.76 -2.50
H 2.18 1.08 1.56
H 2.11 1.19 -0.20
H 0.95 2.08 0.79
H -0.89 0.86 2.01
H -0.96 -0.90 2.00
H 0.35 -0.08 2.86
H -1.66 -1.84 -0.26
H -0.88 -1.75 -1.85
H -0.22 1.85 -1.14
H -1.78 1.63 -2.81
H -2.05 0.02 -2.52

Saddle point (Å), 72.1 kcal/mol above the start
C 1.18 1.47 0.72
C 0.27 0.24 0.71
C -0.27 0.03 2.12
C 1.19 -0.99 0.35
O 2.29 -1.21 0.72
S 0.37 -2.07 -1.01
C -1.29 -1.16 -0.46
C -0.75 0.18 -0.39
C -0.43 0.74 -1.64
N -0.66 0.19 -2.82
H 1.89 1.39 1.54
H 1.75 1.57 -0.21
H 0.58 2.36 0.86
H -0.85 0.91 2.41
H -0.92 -0.84 2.21
H 0.55 -0.10 2.83
H -1.57 -1.64 0.47
H -2.01 -1.39 -1.24
H 0.23 1.61 -1.66
H -1.42 -0.48 -2.79
H 0.18 -1.17 -2.18

Product (Å), 23.3 kcal/mol from the start
C 0.92 1.39 0.97
C 0.41 0.01 0.56
C -0.17 -0.69 1.80
C 1.61 -0.83 0.10
O 2.75 -0.51 0.30
S 1.29 -2.39 -0.71
C -1.92 0.02 -0.39
C -0.60 0.17 -0.56
C -0.04 0.58 -1.88
N -0.59 0.51 -3.02
H 1.67 1.30 1.75
H 1.38 1.92 0.14
H 0.09 1.99 1.34
H -0.94 -0.06 2.25
H -0.61 -1.65 1.55
H 0.62 -0.85 2.53
H -2.35 -0.30 0.55
H -2.61 0.23 -1.20
H 0.97 0.98 -1.85
H -1.52 0.09 -2.95
H -0.05 -2.28 -0.75

Bond lengths, start to saddle to product (Å; atoms in order): S6-C7 1.82, 1.98, 4.02; N10-H21 1.01, 1.72, 3.63; S6-H21 4.41, 1.48, 1.34